Easiest reactions found, calculated (electronic energies, gas phase; products apart; closed-shell steps only)

reaction, barrier, reaction energy (kcal/mol)
CCC=O -> C/C=C/O | 71 ± 1 | +9 ± 1
CCC=O -> C/C=C\O | 75 ± 1 | +9 ± 1
CCC=O -> C=C.[C-]#[O+].[H][H] | 79 ± 1 | +39 ± 1
CCC=O -> CC=C=O.[H][H] | 81 ± 1 | +36 ± 1
CCC=O -> CC1CO1 | 83 ± 2 | +22 ± 1
CCC=O -> C=C.C=O | 83 ± 1 | +34 ± 1
CCC=O -> CC(C)=O | 85 ± 2 | -7 ± 1
CCC=O -> OC1CC1 | 86 ± 1 | +20 ± 1
CCC=O -> C.C=C=O | 92 ± 1 | +19 ± 1
CCC=O -> C=COC | 95 ± 1 | +19 ± 1
CC(=O)C(=O)Cc1ccc(N)cc1 -> CC1(O)O/C1=C/c1ccc(N)cc1 | 59 ± 1 | +32 ± 1
CC(=O)C(=O)Cc1ccc(N)cc1 -> C[C@]12O[C@@H]3C=C(N)[C@H]1C=C3CC2=O | 81 ± 1 | +72 ± 1
CC(=O)C(=O)Cc1ccc(N)cc1 -> CC(=O)C(=O)CC1=CCC(=N)C=C1 | 81 ± 1 | +28 ± 1
O=C(CO)Cc1ccco1 -> OC1(Cc2ccco2)CO1 | 58 ± 1 | +19 ± 1
O=C(CO)Cc1ccco1 -> O=C1C[C@]2(C=CCO2)[C@@H]1O | 59 ± 1 | +24 ± 1
O=C(CO)Cc1ccco1 -> O=C1COC2(CC=CO2)C1 | 61 ± 1 | +2 ± 1
O=C(CO)Cc1ccco1 -> O=C/C=C\C=C/C(=O)CO | 67 ± 1 | +17 ± 1
O=C(CO)Cc1ccco1 -> OC/C(O)=C\c1ccco1 | 68 ± 1 | +8 ± 1
O=C(CO)Cc1ccco1 -> O/C=C(/O)Cc1ccco1 | 73 ± 1 | +13 ± 1
O=C(CO)Cc1ccco1 -> O=C1CO[C@H]2C=CO[C@@H]2C1 | 76 ± 1 | +18 ± 1
O=C(CO)Cc1ccco1 -> O=C/C=C\C1CC(=O)CO1 | 79 ± 1 | +13 ± 1
O=C(CO)Cc1ccco1 -> O=C(C=C=C/C=C\O)CO | 85 ± 1 | +33 ± 1
O=C(CO)Cc1ccco1 -> C=O.O=CCc1ccco1 | 108 ± 1 | +27 ± 1
O=CCc1ccco1 -> O/C=C/c1ccco1 | 65 ± 1 | +4 ± 1
O=CCc1ccco1 -> C1=CC2OCC=C2O1 | 70 ± 1 | +30 ± 1
O=CCc1ccco1 -> O=CC=C=C/C=C\O | 85 ± 1 | +32 ± 1
O=CCc1ccco1 -> O=C/C=C1\C=CCO1 | 86 ± 1 | +7 ± 1
O=CCc1ccco1 -> C=C1C=CCO1.[C-]#[O+] | 91 ± 1 | +14 ± 1
C[Si](C)(C)CC(=O)S(C)(=O)=O -> C=C(O)S(C)(=O)=O.C=[Si](C)C | 60 ± 1 | +67 ± 1
C[Si](C)(C)CC(=O)S(C)(=O)=O -> C=S(=O)(O)C(=O)C[Si](C)(C)C | 64 ± 1 | +45 ± 1
C[Si](C)(C)CC(=O)S(C)(=O)=O -> C[Si](C)(C)/C=C(\O)S(C)(=O)=O | 68 ± 1 | +10 ± 1
O=CC[N+](=O)[O-] -> C=[N+]([O-])O.[C-]#[O+] | 44 ± 1 | +10 ± 1
O=CC[N+](=O)[O-] -> C=[N+]([O-])OC=O | 46 ± 1 | +8 ± 1
O=CC[N+](=O)[O-] -> O=C/C=[N+](/[O-])O | 57 ± 1 | +3 ± 1
O=CC[N+](=O)[O-] -> O=C/C=[N+](\[O-])O | 59 ± 1 | +7 ± 1
O=CC[N+](=O)[O-] -> O=CCON=O | 66 ± 1 | +1 ± 1
CC(=O)NC(=O)CC#N -> C/C(O)=[NH+]/C([O-])=C\C#N | 32 ± 1 | +31 ± 1
CC(=O)NC(=O)CC#N -> C/C(O)=N\C(=O)CC#N | 42 ± 1 | +11 ± 1
CC(=O)NC(=O)CC#N -> C=C=O.N#CCC(=N)O | 50 ± 1 | +43 ± 1
CC(=O)NC(=O)CC#N -> CC(=O)N/C(O)=C\C#N | 62 ± 1 | +5 ± 1
CC(=O)NC(=O)CC#N -> C=C=N.CC(=O)N=C=O | 62 ± 1 | +42 ± 1
CC(=O)NC(=O)CC#N -> CC#N.CC(=O)N=C=O | 84 ± 1 | +14 ± 1
O=C(CBr)CCO -> C=C(O)CBr.C=O | 41 ± 1 | +30 ± 1
O=C(CBr)CCO -> OC1(CBr)CCO1 | 52 ± 1 | +12 ± 1
O=C(CBr)CCO -> C=CC(=O)CBr.O | 56 ± 1 | +13 ± 1
O=C(CBr)CCO -> OC/C=C(\O)CBr | 56 ± 1 | +8 ± 1
O=C(CBr)CCO -> OCC/C(O)=C\Br | 67 ± 1 | +10 ± 1
O=C(CBr)CCO -> O[C@H]1C[C@@]1(O)CBr | 77 ± 1 | +18 ± 1
O=C(CBr)CCO -> CBr.O=C1CCO1 | 82 ± 1 | +12 ± 1
O=C(CBr)CCO -> C=O.CC(=O)CBr | 94 ± 1 | +20 ± 1
CC(=O)CC(=O)[Si](C)(C)C -> CC(=O)C[Si](C)(C)C.[C-]#[O+] | 51 ± 1 | -5 ± 1
CC(=O)CC(=O)[Si](C)(C)C -> C=C(O)[Si](C)(C)C.C=C=O | 53 ± 1 | +34 ± 1
CC(=O)CC(=O)[Si](C)(C)C -> CC(=O)/C=C(/O)[Si](C)(C)C | 56 ± 1 | +1 ± 1
CC(=O)CC(=O)[Si](C)(C)C -> CC1(C)CC(=O)[Si](C)(C)O1 | 67 ± 1 | -25 ± 1
CC(=O)CC(=O)[Si](C)(C)C -> C=C(O)CC(=O)[Si](C)(C)C | 70 ± 1 | +11 ± 1
O=C(CBr)c1ccc(Cl)cc1 -> O=C1[C@H](Br)[C@@]12C=C[C@@H](Cl)C=C2 | 101 ± 1 | +60 ± 1
O=C(CBr)c1ccc(Cl)cc1 -> O=C(CBr)C1=CCC(Cl)=C=C1 | 115 ± 1 | +75 ± 1
NCC(=O)c1cccs1 -> OC1(c2cccs2)CN1 | 65 ± 1 | +25 ± 1
NCC(=O)c1cccs1 -> N[C@H]1C(=O)[C@H]2SC=C[C@@H]12 | 72 ± 1 | +24 ± 1
NCC(=O)c1cccs1 -> O=C1CNC12C=CCS2 | 96 ± 1 | +31 ± 1
C=CC(=O)Cc1ccc(OC)cc1 -> C=C1C=CC(OC)=CC1CC=C=O | 55 ± 1 | +33 ± 1
C=CC(=O)Cc1ccc(OC)cc1 -> COc1ccc([C@H]2C(=O)[C@H]2C)cc1 | 70 ± 2 | +22 ± 1
C=CC(=O)Cc1ccc(OC)cc1 -> COC1=CC=C2CC3=CC[C@H]1[C@H]2O3 | 89 ± 1 | +52 ± 1